Calculated reaction energies (gas phase, electronic energies; products apart; closed-shell steps only; ±0.9 kcal/mol)

product, reaction energy (kcal/mol)

CC(C)(C)c1nccc(CCO)n1
C=O.Cc1ccnc(C(C)(C)C)n1	21.5